Calculated reactions, lowest barriers found (electronic energies, gas phase; machine-learned potential, ±0.6 kcal/mol)

{"reactant": "CC(O)C1=C(CO)CN1", "reactions_kcal_mol": [{"product": "C=C(CO)C(=N)C(C)O", "barrier": 28.8, "reaction_energy": -20.5, "type": "ring opening"}]}